[4+2] cycloaddition: 6 computed examples (electronic energies, gas phase; relative to separate molecules; ±0.04 eV)

(reaction energy; eV)
C=C(F)C=N.ClC1C=C1Br | FC1=CN[C@]2(Br)[C@H](C1)[C@@H]2Cl | -2.45
BC(O)C#C.Nc1cnccn1 | B[C@@H](O)C1=C[C@H]2C=N[C@@H]1C(N)=N2 | -1.29
NC1=CC=NC1.NN1C=NOC1 | NN1CON2[C@@H]1N1C=C[C@]2(N)C1 | 0.34
C=C=C=CON.CC1C(O)=C1S | C[C@@H]1[C@@]2(S)[C@@H](ON)C#CC[C@@]12O | -1.68
C=C(C=S)CN.CC1OC=CS1 | C[C@@H]1O[C@@H]2SC=C(CN)C[C@@H]2S1 | -1.74
N=NC1=CC1.O/N=C\CCl | ON1[C@@H](CCl)NN=C2C[C@@H]21 | -1.36